Isomers by computed energy, kcal/mol (gas phase, electronic energies; best shapes found; ±0.6 kcal/mol)

| isomer | energy |
|---|---|
| C/N=C/C1CC(C)(C)O1 | 0.0 |
| CN1C=CCC(C)(C)O1 | 14.7 |
| C=C(C)C/C=C\N(C)O | 34.2 |